Computed reactions, easiest found (gas phase, no zero-point energy; products apart)

# C=C1C[C@@H]2CO[C@](C)(O1)O2
→ C=C(O)CC1COC(=C)O1: Ea = 2.20 ± 0.02 eV   energy change 0.77 ± 0.02 eV
→ C=C1CC(CO)OC(=C)O1: Ea = 2.91 ± 0.02 eV   energy change 0.96 ± 0.02 eV
→ C=C(C)OC1(C)OC=CO1: Ea = 3.16 ± 0.02 eV   energy change 0.93 ± 0.02 eV
→ C=C1CC(O)COC(=C)O1: Ea = 3.17 ± 0.02 eV   energy change 1.00 ± 0.02 eV
→ CC(=O)OC1CCC(=O)C1: Ea = 3.18 ± 0.09 eV   energy change -1.13 ± 0.02 eV
→ C=C1C=CCOC(C)(O)O1: Ea = 3.35 ± 0.02 eV   energy change 0.44 ± 0.02 eV
→ C#CC[C@@H]1CO[C@](C)(O)O1: Ea = 3.54 ± 0.02 eV   energy change 1.04 ± 0.02 eV
→ C=C1C[C-]2COC(C)(O1)[OH+]2: Ea = 4.08 ± 0.02 eV   energy change 3.51 ± 0.02 eV  ([1,2] hydrogen shift)

# NC1=NSCN1N
→ N.Nc1ncsn1: Ea = 1.89 ± 0.09 eV   energy change -1.38 ± 0.02 eV  (loss of ammonia)
→ N=C1[N-]SC[NH+]1N: Ea = 2.43 ± 0.02 eV   energy change 1.42 ± 0.02 eV  ([1,3] hydrogen shift)
→ N=C1NSCN1N: Ea = 2.48 ± 0.02 eV   energy change 0.28 ± 0.02 eV  ([1,3] hydrogen shift)
→ NC12NSCN1N2: Ea = 3.16 ± 0.02 eV   energy change 1.11 ± 0.02 eV

# C=C(Br)SC(=S)C(C)=N
→ CC(=N)[C-]1SCC(Br)=[S+]1: Ea = 1.17 ± 0.09 eV   energy change 0.70 ± 0.09 eV  (ring closure (ring of 5))
→ CC(=C=S)NCC(=S)Br: Ea = 1.62 ± 0.03 eV   energy change 0.64 ± 0.03 eV  ([3,3] sigmatropic shift)
→ C=C(Br)SC1(S)N=C1C: Ea = 2.46 ± 0.09 eV   energy change 1.17 ± 0.03 eV
→ C#CBr.CC(=N)C(=S)S: Ea = 2.80 ± 0.03 eV   energy change 1.81 ± 0.03 eV